Calculated barriers (gas phase, electronic energies)

**C=CPC(=O)Cl**

| product | barrier (eV) | kind |
|---|---|---|
| C=CPCl.[C-]#[O+] | 1.52 ± 0.02 | loss of carbon monoxide |
| C=CP=C=O.Cl | 1.53 ± 0.02 | loss of hydrogen chloride |
| C=CC(=O)PCl | 1.69 ± 0.02 |  |
| C=C/P=C(/O)Cl | 2.40 ± 0.02 | [1,3] hydrogen shift |
| C=CP(Cl)C=O | 2.80 ± 0.02 |  |
| O=C1CC(Cl)P1 | 2.85 ± 0.02 |  |
| ClC1OCC=P1 | 2.97 ± 0.02 |  |

**COC(=C=O)CCO**

| product | barrier (eV) | kind |
|---|---|---|
| COC1=C(O)OCC1 | 1.72 ± 0.01 |  |
| COC1CCOC1=O | 1.86 ± 0.01 |  |
| C=C(C=O)OC.C=O | 1.86 ± 0.01 | loss of formaldehyde |
| C=O.OC#CCCO | 2.84 ± 0.02 | loss of formaldehyde |

**CC#C/C(CN)=C(/N)CC**

| product | barrier (eV) | kind |
|---|---|---|
| C=C(C#CC)C(=N)CC.N | 1.47 ± 0.03 | loss of ammonia |
| CC#C[C@@]1(CN)CC[C@H]1N | 3.82 ± 0.09 |  |
| C/C=C1\NC\C1=C(/N)CC | 4.18 ± 0.09 |  |

**C=C=CC(CO)N=O**

| product | barrier (eV) | kind |
|---|---|---|
| C=C=C/C=N/O.C=O | 1.25 ± 0.02 | loss of formaldehyde |
| C#CCO/N=C/CO | 1.53 ± 0.02 | [3,3] sigmatropic shift |
| C=C/C=C/N=O.C=O | 1.86 ± 0.03 | loss of formaldehyde |
| C=C=C/C=[NH+]/[O-].C=O | 2.06 ± 0.02 | loss of formaldehyde |
| CC1=CC(N=O)CO1 | 2.43 ± 0.02 |  |
| C=C1CC(N=O)CO1 | 2.55 ± 0.02 |  |
| C=C=C/C(CO)=N/O | 2.62 ± 0.02 | [1,3] hydrogen shift |